Computed reactions, easiest found (electronic energies, gas phase; reactants and products apart; machine-learned potential)

Reactions of CS.Nc1ccco1

| product | barrier (kcal/mol) | reaction energy (kcal/mol) |
|---|---|---|
| CSC1(N)C=CCO1 | 29.9 ± 0.6 | -5.6 ± 0.6 |
| CS[C@H]1C=C[C@H](N)O1 | 39.3 ± 0.6 | -4.4 ± 0.6 |
| CSC1CC=C(N)O1 | 53.1 ± 0.6 | -9.6 ± 0.6 |
| NC1(CS)C=CCO1 | 59.4 ± 0.6 | -9.2 ± 0.6 |

Reactions of C=CC(S)SC.CC1=C(O)C1F

| product | barrier (kcal/mol) | reaction energy (kcal/mol) |
|---|---|---|
| CS[C@H](S)CC[C@@]1(C)C(=O)[C@H]1F | 31.3 ± 0.8 | -31.3 ± 0.8 |
| CS[C@H](S)[C@H](C)[C@@]1(C)C(=O)[C@H]1F | 32.3 ± 0.8 | -30.3 ± 0.8 |
| CS[C@H](S)[C@H](C)[C@@]1(O)C(C)=C1F | 45.6 ± 0.8 | -20.1 ± 0.8 |

Reactions of C=P.CS(=O)c1ccco1

| product | barrier (kcal/mol) | reaction energy (kcal/mol) |
|---|---|---|
| CS(=O)C12C=CC(CP1)O2 | 8.2 ± 0.7 | -23.0 ± 0.7 |
| C=PC1(S(C)=O)CC=CO1 | 31.9 ± 0.7 | -13.2 ± 0.7 |
| [CH2-][S+](OPC)c1ccco1 | 36.8 ± 0.7 | -9.2 ± 0.7 |
| C=PC1(S(C)=O)C=CCO1 | 38.0 ± 0.7 | -10.8 ± 0.7 |
| CSC12OC=CC1C[PH]2=O | 38.4 ± 0.8 | -60.1 ± 0.7 |
| C=[PH+][O-].CSc1ccco1 | 44.4 ± 2.1 | -32.3 ± 0.7 |
| [CH2-][S+](OCP)c1ccco1 | 49.0 ± 0.7 | 14.1 ± 0.7 |